Calculated relative energies of isomers, kcal/mol (electronic energies, gas phase; best shapes found)

CC1=CC[C@H](N)[C@@H]1O  0.0
C/C(C=O)=C/CCN  10.6 ± 0.6
C=C/C(C)=C\OCN  21.4 ± 0.6

CC[C@H]1CCC[C@H]1N  0.0
CC[C@H]1CN[C@@H](C)C1  4.4 ± 0.6
CC[C@H]1C[C@@H](C)[C@@H]1N  15.4 ± 0.6
C=CCC(CC)CN  18.6 ± 0.6

CC1=N[C@H](C)[C@H](O)PO1  0.0
CC1=N[C@](C)(O)O[C@H]1P  7.7 ± 0.6
CC(=O)/N=C(/C)C(O)P  13.6 ± 0.6

O=CC(CF)C/C=C/C(F)(F)F  0.0
C=CC(O/C=C/CF)C(F)(F)F  20.0 ± 0.8
FC[C@H]1C[C@H]2[C@@H]1O[C@H]2C(F)(F)F  23.2 ± 0.8

C/C=C\[SiH2]C(N)=O  0.0
CC(C=N)C(=O)[SiH3]  21.9 ± 0.5
C/C=C(/O)[SiH2]C=N  23.4 ± 0.5
C[C@H]1C(=O)[SiH2][C@@H]1N  23.8 ± 0.5

CC1=NC(C)(PS)CC1=O  0.0
CC1=N[C@]2(C)C[C@@]1(O)SP2  0.6 ± 0.7
C[C@H]1C(=O)C[C@@]2(C)N1P2S  6.8 ± 0.7
CC1=N[C@]2(C)C[C@@]1(O)P2S  18.6 ± 0.7

C=CC(C=O)C/C=C/C(F)F  0.0
C=CC(C=O)C/C=C\C(F)F  1.6 ± 0.8
C=C/C=C\OC(C=C)C(F)F  14.9 ± 0.8

C=C/C=C/C=N\C=N  0.0
C=CC#CC/N=C\N  15.5 ± 0.6
CC=C=C=C/N=C\N  20.7 ± 0.6
C=CC1=C[CH-]N=C[NH2+]1  27.6 ± 0.6
C=C=C=C1CN1CN  55.6 ± 0.6

C/C=C\C(=C/C=O)CC  0.0
C=C/C=C(\C=C/O)CC  5.7 ± 0.4
CC=C=C(/C=C\O)CC  17.0 ± 0.4

C[C@H]1SCC[C@H](O)CS1  0.0
CCSC(C)SCC=O  9.8 ± 0.6
CCSC(C)S/C=C\O  13.5 ± 0.6